Computed reactions, easiest found (electronic energies, gas phase; reactants and products apart; closed-shell steps only; from a machine-learned potential)

**C/C(=C/OCO)C(N)F**

| product | reaction energy (kJ/mol) | barrier (kJ/mol) |
|---|---|---|
| C/C(C=N)=C/OCO.F | +50 ± 3 | 160 ± 3 |
| C=O.C[C@H](C=O)[C@@H](N)F | +27 ± 3 | 163 ± 3 |
| C=O.CC(C=N)C=O.F | +98 ± 3 | 355 ± 3 |

* * *

**CC1CC(=O)C1(C)C**

| product | reaction energy (kJ/mol) | barrier (kJ/mol) |
|---|---|---|
| C=C=O.CC=C(C)C | +105 ± 2 | 217 ± 1 |
| C=CCC(O)=C(C)C | +46 ± 2 | 225 ± 1 |
| C[C@H]1[C@@H](C=O)C1(C)C | +38 ± 2 | 325 ± 1 |
| C[C@H]1[C@H](C=O)C1(C)C | +32 ± 1 | 335 ± 1 |
| CC1C=C(O)C1(C)C | +61 ± 1 | 337 ± 1 |

* * *

**C[C@H]1N[C@@H](N=O)N=CO1**

| product | reaction energy (kJ/mol) | barrier (kJ/mol) |
|---|---|---|
| C/C=[NH+]\C(N=O)/N=C\[O-] | +126 ± 3 | 141 ± 3 |
| CC=N.O=C/N=C/N=O | +141 ± 3 | 141 ± 3 |
| C/C=N/C(N=O)NC=O | -10 ± 3 | 200 ± 3 |
| CC1N/C(=N/O)N=CO1 | -91 ± 3 | 280 ± 9 |

* * *

**C/C=C/CCC(C)=N**

| product | reaction energy (kJ/mol) | barrier (kJ/mol) |
|---|---|---|
| C=CC(C)NC(=C)C | +37 ± 2 | 194 ± 2 |
| C[C@H]1C=CC[C@@]1(C)N | -42 ± 2 | 230 ± 2 |
| CCC1CC=C(C)N1 | -42 ± 2 | 253 ± 2 |
| C/C=C/C/C=C(\C)N | +15 ± 2 | 278 ± 2 |
| C.C/C=C/CCC#N | +11 ± 2 | 416 ± 2 |

* * *

**C/C=C(\C)SCPC=O**

| product | reaction energy (kJ/mol) | barrier (kJ/mol) |
|---|---|---|
| C/C=C(\C)S.C=PC=O | +95 ± 3 | 193 ± 3 |
| C/C=C(\C)SC/P=C/O | +19 ± 3 | 204 ± 3 |
| C=P.CC(=S)C(C)C=O | +83 ± 3 | 234 ± 3 |

* * *

**CCOC1=NC1.CP1=[BH-]CC[O+]=1**

| product | reaction energy (kJ/mol) | barrier (kJ/mol) |
|---|---|---|
| CCO/C(=N/C)[B-]1=P(C)=[O+]CC1 | -226 ± 4 | 95 ± 4 |

* * *

**CC(O)(F)CC(C)(C)OC=N**

| product | reaction energy (kJ/mol) | barrier (kJ/mol) |
|---|---|---|
| C=C(C)CC(C)(O)F.NC=O | +12 ± 3 | 188 ± 3 |
| CC(=O)CC(C)(C)OC=N.F | +43 ± 3 | 190 ± 3 |
| CC(C)=CC(C)(O)F.NC=O | +25 ± 3 | 198 ± 3 |
| C=C(O)CC(C)(C)OC=N.F | +92 ± 3 | 238 ± 3 |
| C/C(O)=C\C(C)(C)OC=N.F | +99 ± 3 | 239 ± 3 |
| CC(O)(F)CC(C)(C)NC=O | -66 ± 3 | 257 ± 3 |
| CC(=O)F.CC(C)(C)OC=N | +21 ± 3 | 366 ± 3 |

* * *

**CC(F)C(=N)S.CNC(C)CCl**

| product | reaction energy (kJ/mol) | barrier (kJ/mol) |
|---|---|---|
| C[C@@H](CCl)N(C)C(=N)[C@H](C)F.S | -15 ± 4 | 131 ± 4 |
| C[C@@H](CCl)N(C)[C@](N)(S)[C@H](C)F | -18 ± 4 | 203 ± 4 |
| CC(F)C=N.CNC(C)(S)CCl | +23 ± 4 | 240 ± 4 |
| CC(CCl)N(C)C(=N)S.CCF | -3 ± 4 | 325 ± 4 |
| CN[C@H](C)[C@@H](Cl)C(=N)[C@@H](C)F.S | +1 ± 4 | 342 ± 4 |

* * *

**C=C1C=NN(COC)C1**

| product | reaction energy (kJ/mol) | barrier (kJ/mol) |
|---|---|---|
| C=C(C)/C=N\N=C\OC | +9 ± 3 | 277 ± 3 |
| C=C(C=N)C/N=C\OC | -37 ± 3 | 303 ± 3 |
| COC/N=N/C=C1CC1 | +162 ± 3 | 310 ± 3 |
| C=C1[C]NN(COC)C1 | +171 ± 3 | 338 ± 3 |

* * *

**CNSC(N)F.CP1#CC=CO1**

| product | reaction energy (kJ/mol) | barrier (kJ/mol) |
|---|---|---|
| CNS[C@H](F)N[C@H]1C=COP1C | -232 ± 4 | 72 ± 4 |

* * *

**C=CC1CC2=C1CC=N2**

| product | reaction energy (kJ/mol) | barrier (kJ/mol) |
|---|---|---|
| C=C/C=C1\CC=NC1=C | -129 ± 3 | 109 ± 3 |
| C1C2=N[C@@H]3C[C@@H]4[C@H]1[C@]24C3 | +160 ± 3 | 206 ± 3 |
| C1=CN2CCC3CC2=C13 | +132 ± 3 | 298 ± 3 |
| C1=C[C@]23CCN=C2C[C@H]13 | +6 ± 3 | 318 ± 3 |
| C=CC1=C2CCN=C2C1 | -21 ± 3 | 321 ± 3 |
| C=CC1CC2=CCC2=N1 | +11 ± 3 | 352 ± 9 |

* * *

**CCC1CC(F)=C1CO**

| product | reaction energy (kJ/mol) | barrier (kJ/mol) |
|---|---|---|
| C=C(F)/C(=C/CC)CO | -31 ± 3 | 152 ± 3 |
| C=C(F)/C(=C\CC)CO | -25 ± 3 | 165 ± 3 |
| C=C.OCC1=CCC1F | +123 ± 3 | 271 ± 3 |
| CCCCC(F)=C=CO | +30 ± 3 | 332 ± 9 |
| CC[C@H]1C[C@@H](F)[C@@]12CO2 | +29 ± 3 | 333 ± 3 |
| C=C1C(F)=CC1CC.O | +52 ± 3 | 344 ± 3 |
| C=O.CCC1C=C(F)C1 | +88 ± 3 | 383 ± 3 |